Computed activation energies (gas phase, no zero-point energy; relative to separate molecules; closed-shell steps only)

CC(=[CH2:1])[CH2:2]CCl.N#CCO[C:3]#[N:4] → C/C([CH2:1][C:3](OCC#N)=[NH:4])=[CH:2]\CCl (addition): broken C2-H5; formed C1-C3, H5-N4; activation energy 94 ± 4 kJ/mol

ClCCC(=[CH2:1])[CH3:2].N#COC[C:4]#[N:3] → N#COC[C:4]([CH2:1]C(CCCl)=[CH2:2])=[NH:3] (addition): broken C2-H5; formed C1-C4, H5-N3; activation energy 127 ± 4 kJ/mol

CC(=[CH2:1])[CH2:2]CCl.N#CCO[C:3]#[N:4] → C/C([CH2:1][C:3](OCC#N)=[NH:4])=[CH:2]/CCl (addition): broken C2-H5; formed C1-C3, H5-N4; activation energy 130 ± 4 kJ/mol

ClCCC(=[CH2:1])[CH3:2].N#COC[C:4]#[N:3] → N#COC/[CH:4]=[N:3]/[CH2:1]C(CCCl)=[CH2:2] (addition): broken C2-H5; formed C1-N3, H5-C4; activation energy 164 ± 4 kJ/mol

CC(=[CH2:1])[CH2:2]CCl.N#CCO[C:3]#[N:4] → C/C([CH2:1]/[N:4]=[CH:3]/OCC#N)=[CH:2]\CCl (addition): broken C2-H5; formed C1-N4, H5-C3; activation energy 176 ± 4 kJ/mol

C[C:2](CCCl)=[CH2:1].N#CO[CH2:3]C#N → C[C@@H:2](CCCl)[CH2:1][C@@H:3](C#N)OC#N (addition): broken C3-H4; formed C1-C3, C2-H4; activation energy 304 ± 4 kJ/mol

C1CC12OC[CH:2]([F:1])[CH2:3]2 → C1CC12OC[CH:2]=[CH:3]2.[FH:1] (loss of hydrogen fluoride): broken F1-C2, C3-H4; formed F1-H4; activation energy 257 ± 2 kJ/mol

C1CC12C[CH:2]([F:1])[CH2:3]O2 → C1CC12C[CH:2]=[CH:3]O2.[FH:1] (loss of hydrogen fluoride): broken F1-C2, C3-H4; formed F1-H4; activation energy 266 ± 2 kJ/mol

C1CC12C[CH:2]([F:1])[CH2:3]O2 → C1CC12C[CH2:2][CH:3]([F:1])O2 (rearrangement): broken F1-C2, C3-H4; formed F1-C3, C2-H4; activation energy 322 ± 3 kJ/mol

FC1C[O:1][C:2]2(C1)C[CH2:3]2 → FC(C[OH:1])C[C:2]1=[CH:3]C1 (rearrangement): broken O1-C2, C3-H4; formed O1-H4; activation energy 341 ± 2 kJ/mol

C1CC12OC[CH:2]([F:1])[CH2:3]2 → C1CC12OC[CH2:2][CH:3]2[F:1] (rearrangement): broken F1-C2, C3-H4; formed F1-C3, C2-H4; activation energy 362 ± 2 kJ/mol

C=CC[C:1](=[O:2])[N:3](C(C)=[CH2:5])[Br:4] → C=CC[C:1]1([Br:4])[O:2][CH2:5]C(C)=[N:3]1 (rearrangement): broken N3-Br4; formed C1-Br4, O2-C5; activation energy 156 ± 9 kJ/mol

C=C[CH2:1]C(N(Br)C(=C)C)=[O:2] → C=C/[CH:1]=C(/N(Br)C(=C)C)[OH:2] ([1,3] hydrogen shift): broken C1-H3; formed O2-H3; activation energy 276 ± 3 kJ/mol

C=CC[C:1](N(Br)C(=[CH2:3])[CH3:4])=[O:2] → C=CC[CH:1]1N(Br)C(=[CH2:4])[CH2:3][O:2]1 (rearrangement): broken C4-H5; formed C1-H5, O2-C3; activation energy 363 ± 9 kJ/mol

N[O:1][C:2]1([SH:3])CCOC1 → C1C[C:2](=[S:3])CO1.N[OH:1] (fragmentation): broken O1-C2, S3-H4; formed O1-H4; activation energy 176 ± 2 kJ/mol

NO[C:1]1([SH:2])COC[CH2:3]1 → NO[C:1]1=[CH:3]COC1.[SH2:2] (loss of hydrogen sulfide): broken C1-S2, C3-H4; formed S2-H4; activation energy 231 ± 3 kJ/mol

NO[C:1]1([SH:2])CCO[CH2:3]1 → NO[C:1]1=[CH:3]OCC1.[SH2:2] (loss of hydrogen sulfide): broken C1-S2, C3-H4; formed S2-H4; activation energy 238 ± 2 kJ/mol

NO[C:1]1([SH:2])COC[CH2:3]1 → NO[C:1](COC[CH3:3])=[S:2] (rearrangement): broken C1-C3, S2-H4; formed C3-H4; activation energy 300 ± 2 kJ/mol

NO[C:1]1([SH:2])CCO[CH2:3]1 → NO[C:1](CCO[CH3:3])=[S:2] (rearrangement): broken C1-C3, S2-H4; formed C3-H4; activation energy 329 ± 2 kJ/mol

NOC1(S)C[O:3][CH2:2][CH2:1]1 → NOC(S)(C[OH:3])[CH:1]=[CH2:2] (rearrangement): broken C1-H4, C2-O3; formed O3-H4; activation energy 350 ± 2 kJ/mol